Lowest calculated barriers found (gas phase, electronic energies; products apart; closed-shell steps only)

reactant: CC#C[C@H]1C[C@@H]1c1ccc(F)cc1
product: CC#C/C(C)=C\c1ccc(F)cc1
barrier: 286 ± 9 kJ/mol
reaction energy: -53 ± 4 kJ/mol

reactant: CC#C[C@H]1C[C@@H]1c1ccc(F)cc1
product: C/C=C1\[C@H]2C[C@@]12c1ccc(F)cc1
barrier: 344 ± 9 kJ/mol
reaction energy: 45 ± 4 kJ/mol


reactant: CS[C@H]1C[C@@H]1S
product: CSCCC=S
barrier: 231 ± 9 kJ/mol
reaction energy: -26 ± 2 kJ/mol

reactant: CS[C@H]1C[C@@H]1S
product: CS/C=C/CS
barrier: 249 ± 9 kJ/mol
reaction energy: -26 ± 2 kJ/mol

reactant: CS[C@H]1C[C@@H]1S
product: CSC(C)C=S
barrier: 253 ± 2 kJ/mol
reaction energy: -41 ± 2 kJ/mol

reactant: CS[C@H]1C[C@@H]1S
product: CS/C=C\CS
barrier: 269 ± 2 kJ/mol
reaction energy: -28 ± 2 kJ/mol

reactant: CS[C@H]1C[C@@H]1S
product: CSC/C=C/S
barrier: 273 ± 9 kJ/mol
reaction energy: -29 ± 2 kJ/mol


reactant: [SiH3][C@H]1C[C@@H]1c1ccc(Cl)cc1
product: C=CC([SiH3])c1ccc(Cl)cc1
barrier: 212 ± 9 kJ/mol
reaction energy: -11 ± 3 kJ/mol


reactant: NC(=O)[C@H]1C[C@@H]1Br
product: N=C(O)[C@H]1C[C@@H]1Br
barrier: 193 ± 2 kJ/mol
reaction energy: 53 ± 2 kJ/mol

reactant: NC(=O)[C@H]1C[C@@H]1Br
product: NC(=O)/C=C/CBr
barrier: 219 ± 9 kJ/mol
reaction energy: -27 ± 2 kJ/mol

reactant: NC(=O)[C@H]1C[C@@H]1Br
product: N/C(O)=C/C=C/Br
barrier: 277 ± 2 kJ/mol
reaction energy: 60 ± 2 kJ/mol

reactant: NC(=O)[C@H]1C[C@@H]1Br
product: C=C(Br)/C=C(/N)O
barrier: 290 ± 9 kJ/mol
reaction energy: 52 ± 2 kJ/mol

reactant: NC(=O)[C@H]1C[C@@H]1Br
product: Br.NC(=O)C1C=C1
barrier: 316 ± 2 kJ/mol
reaction energy: 188 ± 2 kJ/mol

reactant: NC(=O)[C@H]1C[C@@H]1Br
product: BrC1CC1.N=C=O
barrier: 351 ± 2 kJ/mol
reaction energy: 81 ± 2 kJ/mol


reactant: O=[N+]([O-])[C@H]1C[C@@H]1F
product: [O-][N+]1=CCC(F)O1
barrier: 238 ± 2 kJ/mol
reaction energy: -54 ± 2 kJ/mol

reactant: O=[N+]([O-])[C@H]1C[C@@H]1F
product: [O-][N+]1=CC(F)CO1
barrier: 269 ± 9 kJ/mol
reaction energy: -23 ± 2 kJ/mol


reactant: CC(C)[C@H]1C[C@@H]1P(C)C
product: CC(C)C(C)C#P(C)C
barrier: 290 ± 3 kJ/mol
reaction energy: 198 ± 3 kJ/mol

reactant: CC(C)[C@H]1C[C@@H]1P(C)C
product: C=C(CP(C)C)C(C)C
barrier: 295 ± 9 kJ/mol
reaction energy: -20 ± 3 kJ/mol


reactant: c1ccc(CC2CC2)cc1
product: C=C(C)Cc1ccccc1
barrier: 293 ± 9 kJ/mol
reaction energy: -39 ± 2 kJ/mol

reactant: c1ccc(CC2CC2)cc1
product: C/C=C/Cc1ccccc1
barrier: 296 ± 9 kJ/mol
reaction energy: -33 ± 2 kJ/mol

reactant: c1ccc(CC2CC2)cc1
product: CC/C=C/c1ccccc1
barrier: 321 ± 9 kJ/mol
reaction energy: -42 ± 2 kJ/mol

reactant: c1ccc(CC2CC2)cc1
product: CC/C=C\c1ccccc1
barrier: 330 ± 9 kJ/mol
reaction energy: -34 ± 2 kJ/mol

reactant: c1ccc(CC2CC2)cc1
product: C1=C[C@@]2(C=CC1)C[C@]21CC1
barrier: 398 ± 2 kJ/mol
reaction energy: 187 ± 2 kJ/mol

reactant: c1ccc(CC2CC2)cc1
product: C1=C[C@H]2C(=CC1)C[C@H]1C[C@H]12
barrier: 404 ± 2 kJ/mol
reaction energy: 69 ± 2 kJ/mol


reactant: COc1ccc([C@H]2C[C@@H]2[C@@H]2CO2)cc1
product: COc1ccc([C@H]2C[C@@H]2CC=O)cc1
barrier: 244 ± 9 kJ/mol
reaction energy: -90 ± 2 kJ/mol


reactant: C=CC[C@H]1C[C@H]1CN
product: C1CNC[C@@H]2C[C@@H]2C1
barrier: 270 ± 2 kJ/mol
reaction energy: -55 ± 2 kJ/mol

reactant: C=CC[C@H]1C[C@H]1CN
product: C=CCC(C)/C=C/N
barrier: 297 ± 9 kJ/mol
reaction energy: -50 ± 2 kJ/mol

reactant: C=CC[C@H]1C[C@H]1CN
product: C=CCCC(=C)CN
barrier: 304 ± 9 kJ/mol
reaction energy: -33 ± 2 kJ/mol

reactant: C=CC[C@H]1C[C@H]1CN
product: C=CCC1C[C-]1C[NH3+]
barrier: 310 ± 2 kJ/mol
reaction energy: 299 ± 2 kJ/mol

reactant: C=CC[C@H]1C[C@H]1CN
product: C=CCC(=C)CCN
barrier: 313 ± 9 kJ/mol
reaction energy: -34 ± 2 kJ/mol

reactant: C=CC[C@H]1C[C@H]1CN
product: C[C@H]1C[C@H]2C[C@H]2[C@H]1N
barrier: 364 ± 3 kJ/mol
reaction energy: -69 ± 2 kJ/mol


reactant: FC[C@H]1C[C@H]1C(F)F
product: F/C=C/CCC(F)F
barrier: 309 ± 9 kJ/mol
reaction energy: -27 ± 2 kJ/mol

reactant: FC[C@H]1C[C@H]1C(F)F
product: CC(/C=C/F)C(F)F
barrier: 311 ± 9 kJ/mol
reaction energy: -29 ± 2 kJ/mol

reactant: FC[C@H]1C[C@H]1C(F)F
product: F.F/C=C1/CC1CF
barrier: 314 ± 2 kJ/mol
reaction energy: 131 ± 2 kJ/mol

reactant: FC[C@H]1C[C@H]1C(F)F
product: C=CC(CF)C(F)F
barrier: 317 ± 2 kJ/mol
reaction energy: -15 ± 2 kJ/mol

reactant: FC[C@H]1C[C@H]1C(F)F
product: F/C=C/CC(F)CF
barrier: 334 ± 2 kJ/mol
reaction energy: 7 ± 2 kJ/mol

reactant: FC[C@H]1C[C@H]1C(F)F
product: F/C=C/C(CF)CF
barrier: 348 ± 2 kJ/mol
reaction energy: 17 ± 2 kJ/mol

reactant: FC[C@H]1C[C@H]1C(F)F
product: FCCCC=C(F)F
barrier: 351 ± 9 kJ/mol
reaction energy: -6 ± 2 kJ/mol


reactant: CS[C@H]1C[C@H]1Cl
product: CSC/C=C/Cl
barrier: 255 ± 2 kJ/mol
reaction energy: -36 ± 2 kJ/mol

reactant: CS[C@H]1C[C@H]1Cl
product: C=C(Cl)CSC
barrier: 284 ± 2 kJ/mol
reaction energy: -40 ± 2 kJ/mol

reactant: CS[C@H]1C[C@H]1Cl
product: CS/C=C(/C)Cl
barrier: 285 ± 2 kJ/mol
reaction energy: -53 ± 2 kJ/mol

reactant: CS[C@H]1C[C@H]1Cl
product: CS/C(C)=C\Cl
barrier: 292 ± 2 kJ/mol
reaction energy: -44 ± 2 kJ/mol

reactant: CS[C@H]1C[C@H]1Cl
product: CSC1C=C1.Cl
barrier: 346 ± 2 kJ/mol
reaction energy: 173 ± 2 kJ/mol

reactant: CS[C@H]1C[C@H]1Cl
product: CSC1(Cl)CC1
barrier: 366 ± 2 kJ/mol
reaction energy: -8 ± 2 kJ/mol

reactant: CS[C@H]1C[C@H]1Cl
product: CC[C@@H]1S[C@@H]1Cl
barrier: 416 ± 9 kJ/mol
reaction energy: -51 ± 2 kJ/mol


reactant: COc1ccc([C@H]2C[C@@H]2C)cc1
product: C/C=C/Cc1ccc(OC)cc1
barrier: 270 ± 9 kJ/mol
reaction energy: -23 ± 2 kJ/mol

reactant: COc1ccc([C@H]2C[C@@H]2C)cc1
product: C=CC(C)c1ccc(OC)cc1
barrier: 334 ± 9 kJ/mol
reaction energy: -16 ± 2 kJ/mol